Calculated reaction path (electronic energies, gas phase; machine-learned potential, ±0.8 kcal/mol)

C=C1NN[C@@H]2NCO[C@H]2[C@H]1Cl → C=N[C@H]1NNC(=C)[C@H](Cl)[C@@H]1O

Reactant (Å):
C -2.06 2.26 0.11
C -1.08 1.39 -0.19
N -1.00 0.70 -1.41
N -0.78 -0.72 -1.37
C 0.46 -0.86 -0.65
N 0.98 -2.20 -0.41
C 1.95 -1.93 0.63
O 1.48 -0.80 1.43
C 0.34 -0.32 0.77
C 0.10 1.18 0.74
Cl 1.54 2.06 0.15
H -2.90 2.40 -0.56
H -1.99 2.87 0.99
H -1.76 0.90 -2.05
H -1.52 -1.14 -0.81
H 1.22 -0.30 -1.19
H 0.24 -2.78 -0.03
H 2.90 -1.63 0.18
H 2.09 -2.78 1.28
H -0.57 -0.75 1.21
H -0.12 1.58 1.72

Transition state (Å), 52.6 kcal/mol above it:
C -2.14 2.29 0.02
C -1.08 1.49 -0.12
N -0.81 0.79 -1.32
N -0.63 -0.63 -1.16
C 0.55 -0.72 -0.31
N 0.93 -2.11 -0.06
C 2.01 -2.65 -0.45
O 1.31 -0.53 1.93
C 0.33 -0.19 1.13
C -0.03 1.31 0.94
Cl 1.45 2.23 0.49
H -2.89 2.38 -0.76
H -2.25 2.90 0.90
H -1.50 0.94 -2.04
H -1.42 -0.98 -0.61
H 1.38 -0.22 -0.80
H 0.40 -2.56 0.68
H 2.63 -2.11 -1.15
H 2.29 -3.62 -0.08
H -0.69 -0.63 1.39
H -0.36 1.73 1.89

Product (Å), at -0.8 kcal/mol:
C -2.00 2.26 -0.15
C -0.91 1.48 -0.17
N -0.40 0.87 -1.33
N -0.17 -0.54 -1.21
C 0.84 -0.73 -0.18
N 1.24 -2.11 0.03
C 0.96 -2.97 -0.86
O 1.23 -0.40 2.21
C 0.32 -0.21 1.16
C -0.05 1.27 1.04
Cl 1.43 2.27 0.89
H -2.60 2.40 -1.04
H -2.27 2.80 0.74
H -0.95 1.04 -2.16
H -1.03 -0.98 -0.87
H 1.72 -0.16 -0.46
H 1.60 -1.27 2.08
H 0.44 -2.73 -1.78
H 1.26 -4.00 -0.69
H -0.62 -0.74 1.36
H -0.55 1.60 1.94

Changing bonds at start, saddle and product (Å; atoms numbered as listed): N6-H17 1.02, 1.02, 2.24; C7-O8 1.46, 3.27, 4.02; O8-H17 2.75, 2.56, 0.96